Partners for CP(C)C1=CCC1: lowest computed barriers found (gas phase, electronic energies; relative to separate molecules; from a machine-learned potential, ±3 kJ/mol)

| partner | products | barrier (kJ/mol) | reaction energy (kJ/mol) |
|---|---|---|---|
| methylborane | CBC1(P(C)C)CCC1 | -21 | -149 |
| formonitrile oxide | CP1(C)(C2=CCC2)C=NO1 | 35 | -92 |
| hydroxyborane | CP(C)[C@@H]1CC[C@H]1BO | 56 | -145 |
| 1,3-butadiene | CP(C)[C@@]12CC=CC[C@@H]1CC2 | 96 | -184 |
| imidazole | CP(C)[C@@]12CC[C@@H]1[C@@H]1N=C[C@H]2N1 | 123 | -27 |
| acetic acid | CC(=O)OC1(P(C)C)CCC1 | 124 | -72 |
| phenol | CP(C)C1(C2C=CC=CC2=O)CCC1 | 137 | -22 |
| hydrogen cyanide | CP(C)C1=CCC1C=N | 145 | -45 |
| hydrogen sulfide | CP(C)C1(S)CCC1 | 148 | -99 |
| hydrogen fluoride | CP(C)C1(F)CCC1 | 161 | -64 |
| phosphine | CP(C)C1(P)CCC1 | 166 | -111 |